Calculated reaction energies (gas phase, electronic energies; products apart; closed-shell steps only; ±0.03 eV)

{
 "reactant": "CC(C)COC(=N)Cc1ccc(C#N)cc1",
 "reactions_ev": [
  {
   "product": "CC(C)CO.N#Cc1ccc(C=C=N)cc1",
   "reaction_energy": 1.57
  }
 ]
}


{
 "reactant": "COC(=N)Cc1ccncc1",
 "reactions_ev": [
  {
   "product": "CO.N#CCc1ccncc1",
   "reaction_energy": 0.63,
   "type": "loss of methanol"
  },
  {
   "product": "CO/C(N)=C/c1ccncc1",
   "reaction_energy": 0.31,
   "type": "[1,3] hydrogen shift"
  },
  {
   "product": "CO[C@H]1C=C2C=CN=C[C@H]2N1",
   "reaction_energy": 1.59
  },
  {
   "product": "COC#N.Cc1ccncc1",
   "reaction_energy": 1.21
  }
 ]
}